Loss of methanol, calculated (gas phase, no zero-point energy; products apart; closed-shell steps only; ±0.6 kcal/mol)

barrier, reaction energy in kcal/mol
COC(O)(Cl)/C=C(\C)O → C/C(O)=C\C(=O)Cl.CO: 43, 1
C/C=C(\C)C(P)OC → C/C=C(\C)C=P.CO: 49, 9
COC(N)C#N → CO.N#CC=N: 60, 18
C/C=C(\C)CC(C)OC → C=CC/C(C)=C/C.CO: 70, 19
COCCC(Cl)=C(C)C → C=CC(Cl)=C(C)C.CO: 70, 15
CC#CC(CF)OC → C=C=C=CCF.CO: 74, 27